Loss of hydrogen bromide, calculated (gas phase, no zero-point energy; products apart; closed-shell steps only; ±2 kJ/mol)

(barrier, reaction energy; kJ/mol)
CC/C=C(/C)C(O)Br>>Br.C/C=C/C(C)=C/O  129  64
O[C@]1(Br)N[C@@H]1CF>>Br.O=C1NC1CF  130  55
O/C(Br)=C1/SC1Br>>Br.O=C(Br)C1=CS1  145  95
CC(C)=C([SiH3])C(C)Br>>Br.C=C(C)/C([SiH3])=C\C  168  84
C=CCCC(=N)Br>>Br.C=CCC=C=N  184  135
S=C(Br)C1CS1>>Br.S=C=C1CS1  196  140
CC(Br)C(=N)C[SiH3]>>Br.C=CC(=N)C[SiH3]  226  84
CC#CC(C)CBr>>Br.C=C(C)C#CC  240  73
O[C@]1(Br)N[C@@H]1CF>>Br.NC(=C=O)CF  262  21
CCCC(F)CBr>>Br.C=C(F)CCC  268  78
C/C(Br)=C(\C)C12[BH2-][S+]1C2C>>Br.C=C=C(C)C12[BH2-][S+]1C2C  297  134
CCCC(F)CBr>>Br.FC1CCCC1  319  18